Lowest calculated barriers found (gas phase, electronic energies; reactants and products apart; closed-shell steps only)

**C=C=C1CCC(CC)O1**

| product | barrier (kJ/mol) | reaction energy (kJ/mol) | kind |
|---|---|---|---|
| C=CC(=O)CC/C=C/C | 219 ± 2 | -64 ± 2 |  |
| C=CC(=O)CC/C=C\C | 226 ± 2 | -59 ± 2 |  |
| C=CC(=O)C/C=C/CC | 277 ± 9 | -60 ± 2 |  |
| C=C=C(O)CC/C=C/C | 278 ± 2 | 45 ± 2 |  |
| C=C[C-]1CCC(CC)=[O+]1 | 310 ± 2 | 94 ± 8 | [1,4] hydrogen shift |
| C=C[C@]12CC[C@H](CC1)O2 | 411 ± 2 | -103 ± 2 |  |


**N=NC1=CC2=NN1S2**

| product | barrier (kJ/mol) | reaction energy (kJ/mol) | kind |
|---|---|---|---|
| N#C/C=C(/N=N)N=S | 5 ± 9 | -469 ± 9 |  |


**CCCC(=C=NC)PCO**

| product | barrier (kJ/mol) | reaction energy (kJ/mol) | kind |
|---|---|---|---|
| C=O.CCCC(=P)/C=N/C | 175 ± 3 | 46 ± 3 | loss of formaldehyde |
| C=O.CCCC(=P)/C=N\C | 200 ± 3 | 79 ± 3 | loss of formaldehyde |
| C=O.CCCC(P)=C=NC | 227 ± 3 | 88 ± 3 | loss of formaldehyde |
| C=PC(=C=NC)CCC.O | 233 ± 3 | 27 ± 3 | loss of water |
| C=NC#CCCC.OCP | 315 ± 9 | 170 ± 3 |  |


**C[C@@H](Cl)C1=N[C@@H]1F**

| product | barrier (kJ/mol) | reaction energy (kJ/mol) | kind |
|---|---|---|---|
| C[C@@H](Cl)[C@]1(F)C=N1 | 222 ± 2 | 5 ± 2 | [1,3] shift of a group |
| CC(Cl)C#[N+][CH-]F | 247 ± 2 | 72 ± 2 | ring opening |
| C[C@@H]1N=C1[C@H](F)Cl | 250 ± 2 | 31 ± 2 |  |
| C/C(Cl)=C1C=N\1.F | 273 ± 2 | 119 ± 2 | loss of hydrogen fluoride |
| [C-]#[N+][C@H](F)[C@@H](C)Cl | 291 ± 2 | -55 ± 2 |  |


**C=NC(C)=O.OCC1=C(S)C1**

| product | barrier (kJ/mol) | reaction energy (kJ/mol) | kind |
|---|---|---|---|
| CC(=O)NCC1(S)C/C1=C/O | 108 ± 3 | -214 ± 3 | addition |


**CCC1=CC(N)S/C1=C\NC**

| product | barrier (kJ/mol) | reaction energy (kJ/mol) | kind |
|---|---|---|---|
| CCC1(/C=C\N)S/C1=C\NC | 180 ± 3 | 108 ± 3 | [1,3] shift of a group |
| CCC1=CC(N)[SH+][C-]1/C=N/C | 227 ± 3 | 195 ± 3 | [1,4] hydrogen shift |


**N=C1CC=CN1.O=C=C1OCO1**

| product | barrier (kJ/mol) | reaction energy (kJ/mol) | kind |
|---|---|---|---|
| N=C1C[C@@H]2C(=O)C3(OCO3)[C@@H]2N1 | -10 ± 4 | -219 ± 4 | [2+2] cycloaddition |


**CC1=C(S)CCC1C**

| product | barrier (kJ/mol) | reaction energy (kJ/mol) | kind |
|---|---|---|---|
| C[C@@H]1CCC(=S)[C@H]1C | 197 ± 2 | -4 ± 2 |  |
| C[C@@H]1CC[C@H]2S[C@@]12C | 211 ± 9 | -7 ± 2 |  |
| CCC(C)C(C)=C=S | 298 ± 2 | 86 ± 2 |  |


**C#CP.CC(C)(C)N1C=NO1**

| product | barrier (kJ/mol) | reaction energy (kJ/mol) | kind |
|---|---|---|---|
| CC(C)(C)N1ONC1C=C=P | 129 ± 3 | -49 ± 3 | addition |


**N=CC#CN=S.O=NC=C(S)S**

| product | barrier (kJ/mol) | reaction energy (kJ/mol) | kind |
|---|---|---|---|
| N=CC1=C=NSC(S)(S)C1N=O | 70 ± 9 | -139 ± 9 | [4+2] cycloaddition |


**C=C[SiH](C)C.CN[C@]12N[C@H]1N2**

| product | barrier (kJ/mol) | reaction energy (kJ/mol) | kind |
|---|---|---|---|
| CN(CC[SiH](C)C)[C@]12N[C@H]1N2 | 197 ± 3 | -87 ± 3 | addition |


**C=C(F)C(C)(C)/C=C/C**

| product | barrier (kJ/mol) | reaction energy (kJ/mol) | kind |
|---|---|---|---|
| C=C[C@@H]1C(C)(C)[C@]1(C)F | 261 ± 3 | 29 ± 3 |  |
| C#CC.CC(C)=C(C)F | 290 ± 3 | 137 ± 3 |  |
| C#CC(C)(C)/C=C/C.F | 307 ± 3 | 113 ± 3 | loss of hydrogen fluoride |
| C/C=C/[C@@]1(C)C[C@]1(C)F | 363 ± 9 | 25 ± 3 |  |
| C#CF.CCC=C(C)C | 369 ± 3 | 240 ± 3 |  |
| CC1=CC(C)(C)C1(C)F | 426 ± 3 | -1 ± 3 |  |
| CC1C=C(F)C(C)(C)C1 | 437 ± 3 | -70 ± 3 |  |